Computed activation energies (gas phase, electronic energies; from a machine-learned potential, ±3 kJ/mol)

{"reactant": "CC=C=CC(Cl)CCC", "reactions_kj_mol": [{"product": "CC=C=C/C=C/CC.Cl", "barrier": 207, "type": "loss of hydrogen chloride"}, {"product": "CC#C/C=C\\CCC.Cl", "barrier": 210, "type": "loss of hydrogen chloride"}, {"product": "CC=C=C/C=C\\CC.Cl", "barrier": 215, "type": "loss of hydrogen chloride"}, {"product": "CC=C=C=CCCC.Cl", "barrier": 281, "type": "loss of hydrogen chloride"}]}